Computed reactant, transition state and product (gas phase, electronic energies; from a machine-learned potential, ±2 kJ/mol)

CNCC(C)(O)Br → Br.CNCC(C)=O (loss of hydrogen bromide)

Reactant (Å):
C -1.370 -1.024 -1.856
N -0.712 0.068 -1.153
C -0.294 -0.289 0.191
C 0.678 0.764 0.702
C 1.330 0.422 2.013
O 1.621 1.045 -0.243
Br -0.456 2.424 1.038
H -2.248 -1.413 -1.329
H -0.663 -1.842 -1.986
H -1.679 -0.684 -2.841
H -1.334 0.867 -1.093
H 0.267 -1.225 0.128
H -1.116 -0.424 0.900
H 1.977 1.237 2.329
H 1.934 -0.475 1.872
H 0.582 0.244 2.779
H 1.165 0.938 -1.096

Transition state (Å), 120 kJ/mol above it:
C -1.326 -1.058 -1.811
N -0.667 0.030 -1.098
C -0.279 -0.313 0.240
C 0.906 0.473 0.682
C 1.600 0.173 1.948
O 1.392 1.364 -0.052
Br -1.224 2.840 0.218
H -2.214 -1.435 -1.295
H -0.630 -1.885 -1.954
H -1.626 -0.698 -2.791
H -1.263 0.857 -1.036
H 0.037 -1.363 0.295
H -1.050 -0.169 1.007
H 2.229 1.004 2.247
H 2.215 -0.717 1.798
H 0.866 -0.054 2.717
H 0.720 1.587 -0.760

Product (Å), at 41 kJ/mol:
C -1.571 -1.032 -1.575
N -0.422 -0.253 -1.148
C 0.012 -0.595 0.181
C 0.949 0.431 0.767
C 1.824 -0.033 1.895
O 0.979 1.577 0.365
Br -1.410 3.488 -0.967
H -2.422 -0.966 -0.885
H -1.289 -2.081 -1.661
H -1.892 -0.690 -2.555
H -0.633 0.734 -1.188
H 0.510 -1.569 0.178
H -0.816 -0.683 0.910
H 2.267 0.817 2.403
H 2.615 -0.663 1.485
H 1.256 -0.645 2.596
H -0.271 2.800 -0.442

Bond lengths, start to saddle to product (Å; atoms in order): C4–Br7 2.04, 3.22, 4.23; O6–H17 0.97, 1.00, 1.93; Br7–H17 3.06, 2.51, 1.43